Computed reactions, easiest found (gas phase, no zero-point energy; reactants and products apart; from a machine-learned potential)

Start: C[C@@]1(N)N(O)[C@]1(Cl)Br
  Br.CC(=N)/C(Cl)=N/O   Ea = 11.4 ± 0.6 kcal/mol, ΔE -15.3 ± 0.6 kcal/mol  (loss of hydrogen bromide)
  CC(N)(O)/N=C(\Cl)Br   Ea = 30.5 ± 0.6 kcal/mol, ΔE -51.5 ± 0.6 kcal/mol
Start: CC(Br)=C=O.CC/N=C\S
  CCN(C=S)C(=O)C(C)Br   Ea = 25.3 ± 0.8 kcal/mol, ΔE -50.8 ± 0.7 kcal/mol  (addition)
  CC/N=C\SC(=O)C(C)Br   Ea = 30.6 ± 0.7 kcal/mol, ΔE -37.6 ± 0.7 kcal/mol  (addition)
  C/C=N/[C@@H](S)C(=O)[C@@H](C)Br   Ea = 40.5 ± 0.7 kcal/mol, ΔE -33.7 ± 0.7 kcal/mol  (addition)
  C/C=N/[C@@H](S)[C@](C)(Br)C=O   Ea = 41.7 ± 0.7 kcal/mol, ΔE -30.1 ± 0.7 kcal/mol  (addition)
  CCN(C=S)C(C)(Br)C=O   Ea = 44.3 ± 2.1 kcal/mol, ΔE -33.1 ± 0.7 kcal/mol  (addition)